Computed reactant, transition state and product (gas phase, electronic energies; ±0.7 kcal/mol)

CC#C[C@H]1C[C@H]1[N+](=O)[O-] → CC1=C=CCC=[N+]([O-])O1 ([3,3] sigmatropic shift)

Reactant (Å):
C 1.477 0.742 -1.274
C 0.052 0.257 -1.260
C 1.213 -0.722 -1.321
C -0.753 0.371 -0.074
C -1.432 0.455 0.917
C -2.239 0.546 2.128
N 1.485 -1.525 -0.127
O 1.462 -2.738 -0.281
O 1.693 -0.950 0.929
H 1.853 1.200 -2.175
H 1.857 1.115 -0.336
H -0.489 0.325 -2.193
H 1.354 -1.308 -2.211
H -1.645 0.934 2.953
H -2.616 -0.435 2.411
H -3.090 1.209 1.977

Transition state (Å), 36.7 kcal/mol above it:
C 1.130 0.827 -1.286
C -0.322 0.532 -1.489
C 1.183 -0.655 -1.218
C -1.132 0.545 -0.383
C -0.940 0.188 0.822
C -1.366 0.288 2.223
N 0.896 -1.386 -0.115
O 0.867 -2.626 -0.143
O 0.535 -0.752 0.969
H 1.674 1.223 -2.134
H 1.345 1.337 -0.357
H -0.664 0.267 -2.479
H 1.395 -1.260 -2.082
H -0.552 0.664 2.840
H -1.661 -0.687 2.606
H -2.208 0.972 2.289

Product (Å), at 21.5 kcal/mol:
C 0.898 0.712 -1.350
C -0.617 0.680 -1.475
C 1.307 -0.711 -1.108
C -1.209 0.420 -0.326
C -0.794 -0.044 0.848
C -1.156 0.424 2.212
N 0.874 -1.556 -0.195
O 1.171 -2.740 -0.095
O 0.007 -1.169 0.926
H 1.406 1.043 -2.254
H 1.186 1.375 -0.536
H -1.095 0.665 -2.445
H 1.947 -1.226 -1.805
H -0.259 0.691 2.770
H -1.667 -0.367 2.760
H -1.816 1.284 2.138

Changing bonds at start, saddle and product (Å; atoms numbered as listed): C2–C3 1.52, 1.94, 2.40; C5–O9 3.43, 1.75, 1.38